Calculated reactions and barriers (electronic energies, gas phase; products apart; closed-shell steps only; from a machine-learned potential)

reactant: CO[C@@:1]1(C(C)C)[CH2:2][C@H:3]1C
product: CO[C:1](C(C)C)=[C:3](C)[CH3:2]
bonds: broken C1–C2, C3–H4; formed C2–H4
barrier: 74.5 ± 0.4 kcal/mol
reaction energy: -7.1 ± 0.4 kcal/mol

reactant: CC(C)[C@:2]1([O:1]C)[CH2:3][C@H:4]1C
product: CC(C)/[C:2]([CH2:3][O:1]C)=[CH:4]/C
bonds: broken O1–C2, C3–C4; formed O1–C3
barrier: 76.0 ± 2.0 kcal/mol
reaction energy: -4.3 ± 0.4 kcal/mol

reactant: CO[C@:1]1([CH:2](C)C)[C@H](C)[CH2:3]1
product: CO[C:1]1=[CH:3]C1C.C[CH2:2]C
bonds: broken C1–C2, C3–H4; formed C2–H4
barrier: 124.2 ± 0.4 kcal/mol
reaction energy: 47.5 ± 0.4 kcal/mol